Calculated relative energies of isomers, kcal/mol (gas phase, no zero-point energy; best shapes found; from a machine-learned potential, ±0.4 kcal/mol)

CC(=N)CCl < C/C(N)=C\Cl < C/C(Cl)=C\N < C/C([NH3+])=[C-]\Cl < C=C([NH3+])[CH-]Cl < C[C-]1[NH2+]C1Cl
0.0, 3.8, 4.6, 65.1, 65.4, 69.6